Computed reactions, easiest found (electronic energies, gas phase; products apart; closed-shell steps only; from a machine-learned potential, ±0.6 kcal/mol)

CCCC(C)=C=C=S

| product | reaction energy (kcal/mol) | barrier (kcal/mol) |
|---|---|---|
| C=C.C=C(C)C=C=S | +18 | 56 |
| CC/C=C(/C)C#CS | +4 | 59 |
| C=CC.CC#CC=S | +29 | 60 |

C=C(O)CCC#CC

| product | reaction energy (kcal/mol) | barrier (kcal/mol) |
|---|---|---|
| C/C=C1\CCC(=O)C1 | -36 | 63 |
| C/C=C1/CCC(=O)C1 | -37 | 86 |
| C=C=O.CC#CCC | +17 | 92 |

C1COOSCO1

| product | reaction energy (kcal/mol) | barrier (kcal/mol) |
|---|---|---|
| [O-][OH+]CCOC=S | +28 | 48 |
| OOCCOC=S | -10 | 57 |

CCO/C=C1\CC1CS

| product | reaction energy (kcal/mol) | barrier (kcal/mol) |
|---|---|---|
| C=C.O=C[C@H]1C[C@@H]1CS | -3 | 49 |
| C=S.CCOCC1=CC1 | +47 | 59 |
| CCOC[C@]12C[C@H]1CS2 | -7 | 70 |
| C=S.CCOC=C1CC1 | +28 | 82 |